Calculated reactions (gas phase, electronic energies; products apart, ions in contact; closed-shell steps only; machine-learned potential)

CC(Cl)OC(=O)C(=[O:1])[SH:2] → CC(Cl)OC(=O)C([OH:1])=[S:2] ([1,3] hydrogen shift): broken S2-H3; formed O1-H3; barrier 147 ± 3 kJ/mol, reaction energy +19 ± 3 kJ/mol

O=C(S)C([O:3][CH:2](Cl)[CH3:1])=[O:4] → Cl[CH:2]=[CH2:1].O=C(S)C(=[O:3])[OH:4] (fragmentation): broken C1-H5, C2-O3; formed O4-H5; barrier 224 ± 3 kJ/mol, reaction energy +80 ± 3 kJ/mol

O=C(S)C(=O)O[CH:2]([CH3:1])[Cl:3] → O=C(S)C(=O)O[CH:2]=[CH2:1].[ClH:3] (loss of hydrogen chloride): broken C1-H4, C2-Cl3; formed Cl3-H4; barrier 235 ± 3 kJ/mol, reaction energy +89 ± 3 kJ/mol


C[CH2:4]C(CC(N)C[N:2]=[CH2:1])=[O:3] → C/[CH:4]=C1/CC(N)C[NH:2][CH2:1][O:3]1 (rearrangement): broken C4-H5; formed C1-O3, N2-H5; barrier 165 ± 3 kJ/mol, reaction energy +23 ± 3 kJ/mol

C=NC[CH:1]([NH2:2])[CH2:3]C(CC)=[O:4] → C=NC[CH:1]=[NH:2].CCC(=[CH2:3])[OH:4] (fragmentation): broken C1-C3, N2-H5; formed O4-H5; barrier 201 ± 3 kJ/mol, reaction energy +135 ± 3 kJ/mol

CCC(=O)[CH2:4][CH:3](N)[CH2:2]N=[CH2:1] → CCC(=O)/[CH:4]=[CH:3]\N.N([CH3:1])=[CH2:2] (fragmentation): broken C2-C3, C4-H5; formed C1-H5; barrier 256 ± 3 kJ/mol, reaction energy +49 ± 3 kJ/mol

C=NCC(N)CC(=[O:1])[CH2:2]C → C=NCC(N)C/C([OH:1])=[CH:2]\C ([1,3] hydrogen shift): broken C2-H3; formed O1-H3; barrier 300 ± 3 kJ/mol, reaction energy +46 ± 3 kJ/mol

C=NCC(C[C:2](=O)[CH2:3]C)[NH2:1] → C=NCC1C[C:2](=O)[NH:1]1.C[CH3:3] (loss of ethane): broken N1-H4, C2-C3; formed N1-C2, C3-H4; barrier 384 ± 3 kJ/mol, reaction energy +57 ± 3 kJ/mol


CC[N:1](C)[CH2:2][NH:3]O → CC[NH:1]C.O[N:3]=[CH2:2] (fragmentation): broken N1-C2, N3-H4; formed N1-H4; barrier 214 ± 2 kJ/mol, reaction energy +39 ± 2 kJ/mol

CCN(C)[CH2:1][NH:2][OH:3] → CCN(C)[CH:1]=[NH:2].[OH2:3] (loss of water): broken C1-H4, N2-O3; formed O3-H4; barrier 260 ± 2 kJ/mol, reaction energy -158 ± 2 kJ/mol


C=C[C:1]([O-])(C[c:2]1ccco1)[OH:3] → C=C[C:1](=O)C[C:2]1([OH:3])C=C[CH-]O1 ([1,3] shift of a group): broken C1-O3; formed C2-O3; barrier 133 ± 2 kJ/mol, reaction energy +109 ± 2 kJ/mol

C=[CH:1][C:2]([O-])(Cc1ccco1)[OH:3] → C=[CH2:1].O=[C:2](Cc1ccco1)[O-:3] (loss of ethylene): broken C1-C2, O3-H4; formed C1-H4; barrier 163 ± 2 kJ/mol, reaction energy -85 ± 2 kJ/mol


CCCC(=C=C=[CH2:1])[OH:2] → CCCC(C#C[CH3:1])=[O:2] ([1,5] hydrogen shift): broken O2-H3; formed C1-H3; barrier 180 ± 1 kJ/mol, reaction energy -76 ± 1 kJ/mol

C=C=[C:1]=C(CCC)[OH:2] → C=C=[CH:1]C(CCC)=[O:2] ([1,3] hydrogen shift): broken O2-H3; formed C1-H3; barrier 184 ± 1 kJ/mol, reaction energy -81 ± 1 kJ/mol

C=C=[C:1]=C(O)[CH2:2][CH2:3][CH3:4] → C=C=[CH:1]C(O)=[CH2:2].[CH2:3]=[CH2:4] (loss of ethylene): broken C2-C3, C4-H5; formed C1-H5; barrier 243 ± 1 kJ/mol, reaction energy +73 ± 1 kJ/mol

C[CH2:3]C[C:2](O)=C=C=[CH2:1] → C[C@@H:3]1C[C@@:2]1(O)C#C[CH3:1] (rearrangement): broken C3-H4; formed C1-H4, C2-C3; barrier 307 ± 2 kJ/mol, reaction energy +9 ± 1 kJ/mol

C=C=C=[C:1]([OH:2])[CH2:3]CC → C=C=C=[C:1]=[O:2].CC[CH3:3] (fragmentation): broken C1-C3, O2-H4; formed C3-H4; barrier 375 ± 2 kJ/mol, reaction energy +66 ± 1 kJ/mol


C[C:1]1(C(=N)O)N[SiH2][S:2]1 → C/[C:1](=[NH+]/[SiH2][S-:2])C(=N)O (ring opening): broken C1-S2; barrier 99 ± 2 kJ/mol, reaction energy +18 ± 2 kJ/mol

CC1(C(=[NH:1])[OH:2])N[SiH2]S1 → CC1(C([NH2:1])=[O:2])N[SiH2]S1 ([1,3] hydrogen shift): broken O2-H3; formed N1-H3; barrier 148 ± 2 kJ/mol, reaction energy -52 ± 2 kJ/mol